Calculated reactions, lowest barriers found (electronic energies, gas phase; reactants and products apart; closed-shell steps only; from a machine-learned potential)

CN1OC=C1F.C[C@@H]1[C@H](N)[C@@H]1Cl

| product | barrier (eV) | reaction energy (eV) |
|---|---|---|
| C[C@H]1[C@@H](Cl)[C@H]1N[C@@]1(F)CON1C | 1.85 ± 0.04 | -1.64 ± 0.04 |

---

C#CO/C(C)=C(/C=C)C(=C)F

| product | barrier (eV) | reaction energy (eV) |
|---|---|---|
| C#COC(=C)/C(=C\C)C(=C)F | 1.68 ± 0.04 | -0.13 ± 0.03 |
| C#COC1(C)CC(F)=C1C=C | 1.81 ± 0.03 | -0.03 ± 0.03 |
| C=C=C(C=C)C(=C)F.C=C=O | 2.00 ± 0.03 | -0.19 ± 0.03 |
| C#COC1CCC=C1C(=C)F | 4.43 ± 0.09 | -0.91 ± 0.03 |

---

NS/C(N)=C\O

| product | barrier (eV) | reaction energy (eV) |
|---|---|---|
| N.NC(=S)C=O | 1.01 ± 0.02 | -0.66 ± 0.02 |
| N=C(CO)SN | 2.69 ± 0.02 | -0.31 ± 0.02 |
| NSC(N)C=O | 2.96 ± 0.02 | -0.17 ± 0.02 |

---

CS/N=C\N=O.NCC(Br)CCl

| product | barrier (eV) | reaction energy (eV) |
|---|---|---|
| CSN(CN=O)NCC(Br)CCl | 2.68 ± 0.09 | 0.52 ± 0.09 |

---

C/C=C(/N(C)C)C(C)(N)S

| product | barrier (eV) | reaction energy (eV) |
|---|---|---|
| C/C=C(/N(C)C)C(C)([NH3+])[S-] | 1.27 ± 0.03 | 0.74 ± 0.03 |
| C.C/C=C(\C(N)=S)N(C)C | 3.27 ± 0.03 | -0.23 ± 0.03 |

---

CON1CC1=O.NCCNC=S

| product | barrier (eV) | reaction energy (eV) |
|---|---|---|
| CON1CC1(O)S/C=N\CCN | 1.59 ± 0.04 | -0.37 ± 0.04 |
| CON1CC1(O)N(C=S)CCN | 1.61 ± 0.04 | -0.92 ± 0.04 |